Computed reactions and their energies (gas phase, no zero-point energy; products apart; ±0.6 kcal/mol)

# C=CC/C(O)=C/C(C)COC
* COC[C@@H](C)[C@H]1C(=O)C[C@H]1C, ΔE = -6.8 kcal/mol
* C=CC.COCC(C)C=C=O, ΔE = +20.3 kcal/mol
* C=CC[C@@]1(O)COC[C@@H](C)C1, ΔE = -19.2 kcal/mol

---

# CN1CO[C@@](C)(O)[C@@H](O)C1
* CC(=O)C(O)CN(C)CO, ΔE = +8.8 kcal/mol
* CN1C=CC(C)(O)OC1.O, ΔE = +12.1 kcal/mol
* C/C(O)=C(\O)CN(C)CO, ΔE = +17.6 kcal/mol

---

# CC/N=C(\C)CN(C)C
* C=C(C)NCC.C=NC, ΔE = +16.3 kcal/mol